Loss of ethane: 6 computed examples (gas phase, electronic energies; products apart; closed-shell steps only; from a machine-learned potential, ±0.6 kcal/mol)

reaction energy in kcal/mol
- C=C(Cl)[C@@]1(CC)C=N[C@@H](Cl)O1 → C=C(Cl)c1cnc(Cl)o1.CC: +8.2
- CCC(=O)/C(F)=C(/C)N → CC.CC(=N)C(F)=C=O: +42.9
- CC[C@@H](O)[C@@H](C)B(C)C → CB(C)C(C)C=O.CC: +10.9
- CCOCOP(Cl)CC → CC.CCP(Cl)OC=O: -5.2
- CCP(N)C(N)(Cl)CC → CC.CCP(N)C(=N)Cl: +18.0
- CCOC(=O)C(N)CC → CC.CCOC(=O)C=N: +21.1